Lowest calculated barriers found (gas phase, no zero-point energy; reactants and products apart; closed-shell steps only; ±3 kJ/mol)

reactant: C=C1C(Cl)N1C.C=C[C@@H]1C[C@H]1Br
product: CN1[C@H](Cl)[C@@H]1CC/C=C1/C[C@H]1Br
barrier: 159 kJ/mol
reaction energy: -99 kJ/mol

reactant: C=C1C(Cl)N1C.C=C[C@@H]1C[C@H]1Br
product: C[C@H](CC1=C(Cl)N1C)[C@@H]1C[C@H]1Br
barrier: 216 kJ/mol
reaction energy: 2 kJ/mol

reactant: C=C(O)/C(CC)=N/O
product: CCC1(NO)CC1=O
barrier: 203 kJ/mol
reaction energy: 147 kJ/mol

reactant: C=C(O)/C(CC)=N/O
product: CC/C(=N\O)C(C)=O
barrier: 258 kJ/mol
reaction energy: -36 kJ/mol

reactant: C=C(O)/C(CC)=N/O
product: C.C=C(O)C(=C)N=O
barrier: 349 kJ/mol
reaction energy: 175 kJ/mol

reactant: C=C(O)/C(CC)=N/O
product: C=C(O)C#[N+][O-].CC
barrier: 360 kJ/mol
reaction energy: 167 kJ/mol

reactant: C=C(O)/C(CC)=N/O
product: C#C/C(CC)=N/O.O
barrier: 374 kJ/mol
reaction energy: 149 kJ/mol

reactant: C[C@@]1(N)CC[C@H]2C[C@]21Br
product: CC1=CC[C@H]2C[C@@]12Br.N
barrier: 297 kJ/mol
reaction energy: 67 kJ/mol

reactant: C/C(O)=C(\C)C(C)C[SiH3]
product: C/C(O[SiH3])=C(\C)C(C)C
barrier: 236 kJ/mol
reaction energy: -91 kJ/mol

reactant: C/C(O)=C(\C)C(C)C[SiH3]
product: C/C=C(\C)C(C)=O.C[SiH3]
barrier: 239 kJ/mol
reaction energy: 20 kJ/mol

reactant: C/C(O)=C(\C)C(C)C[SiH3]
product: CC(=O)[C@@H](C)[C@H](C)C[SiH3]
barrier: 261 kJ/mol
reaction energy: -45 kJ/mol

reactant: C/C(O)=C(\C)C(C)C[SiH3]
product: C/C=C(/C)C(C)=O.C[SiH3]
barrier: 266 kJ/mol
reaction energy: 34 kJ/mol

reactant: C/C(O)=C(\C)C(C)C[SiH3]
product: C.CC(=O)/C(C)=C\C[SiH3]
barrier: 271 kJ/mol
reaction energy: 23 kJ/mol

reactant: C/C(O)=C(\C)C(C)C[SiH3]
product: C/C=C(\C)C(C)C[SiH2]O
barrier: 272 kJ/mol
reaction energy: -154 kJ/mol

reactant: C/C(O)=C(\C)C(C)C[SiH3]
product: C=C=C(C)C(C)C[SiH3].O
barrier: 348 kJ/mol
reaction energy: 114 kJ/mol

reactant: C/C(O)=C(\C)C(C)C[SiH3]
product: C.CC(=C=O)C(C)C[SiH3]
barrier: 379 kJ/mol
reaction energy: 62 kJ/mol